[R]CC(=O)CC(F)F ([1,3] hydrogen shift): computed barriers for 5 substituents R (electronic energies, gas phase; closed-shell steps only; lowest routes found; ±3 kJ/mol)

R = difluoromethyl: O=C(CC(F)F)CC(F)F → O/C(=C/C(F)F)CC(F)F

| R | barrier (kJ/mol) | reaction energy (kJ/mol) |
|---|---|---|
| H | 274 | 44 |
| 4-pyridyl | 276 | 46 |
| chloromethyl | 279 | 44 |
| methoxymethyl | 285 | 38 |
| difluoromethyl | 288 | 45 |